Lowest calculated barriers found (electronic energies, gas phase; reactants and products apart; machine-learned potential)

reaction, barrier, reaction energy (kcal/mol)
C/C=C(/[SiH2]C)C(S)NC -> C/C=C(/[SiH2]C)C([S-])[NH2+]C | 30.8 ± 0.6 | 14.4 ± 0.6
C/C=C(/[SiH2]C)C(S)NC -> C/C=C(\C=N\C)[SiH2]C.S | 39.3 ± 0.6 | 9.4 ± 0.6
C/C=C(/[SiH2]C)C(S)NC -> C/C=C/[SiH2]C.CNC=S | 63.9 ± 0.7 | 4.1 ± 0.6
C=CCC1=C(O)C1 -> C=CCC(=C)[C]O | 30.6 ± 0.3 | 11.6 ± 0.3
C=CCC1=C(O)C1 -> C[C@@H]1C[C@@]12CC2=O | 31.1 ± 0.3 | -12.4 ± 0.3
C=CCC1=C(O)C1 -> C=CCC(C)=C=O | 56.6 ± 0.3 | -40.0 ± 0.3
C=CCC1=C(O)C1 -> O[C@@]12C[C@H]3C[C@]31C2 | 66.1 ± 2.0 | 17.1 ± 0.3
C=CCC1=C(O)C1 -> C1COC2=C(C1)C2 | 76.5 ± 0.4 | 2.8 ± 0.3
C1=C(N2OO2)C1.CCC12CN1P2 -> CCC12CN1P2C1(N2OO2)CC1 | 16.0 ± 0.9 | -61.3 ± 0.8
CO[C@@H](N)O[C@@H](C)F -> CC(O)F.COC=N | 46.7 ± 0.6 | 10.4 ± 0.6
CO[C@@H](N)O[C@@H](C)F -> C=COC(N)OC.F | 52.6 ± 0.6 | 23.4 ± 0.6
CO[C@@H](N)O[C@@H](C)F -> CC(F)OC=N.CO | 61.7 ± 0.6 | 15.8 ± 0.6
CO[C@@H](N)O[C@@H](C)F -> COC(C)F.NC=O | 79.1 ± 0.6 | -0.7 ± 0.6
CC(=O)C=N.N=C1CSC1 -> CC(=O)C(N)NC1=CSC1 | 32.3 ± 0.7 | -14.3 ± 0.7
CC(=O)C=N.N=C1CSC1 -> CC(O)(C=N)N=C1CSC1 | 34.6 ± 0.7 | -14.2 ± 0.7
CC(=O)C=N.N=C1CSC1 -> CC(=O)C(N)N=C1CSC1 | 43.9 ± 0.7 | -17.3 ± 0.7
CC1NN2C=C1OC2 -> C[C@@H]1NN2CO[C][C@H]12 | 12.1 ± 2.1 | -32.2 ± 2.1
CC1NN2C=C1OC2 -> C[C@@H]1N[C@@]12C=NCO2 | 12.5 ± 2.1 | -92.5 ± 2.1
CC1NN2C=C1OC2 -> CC(=N)C1C=NCO1 | 62.3 ± 2.1 | -108.1 ± 2.1